Computed reactions and their energies (gas phase, electronic energies; reactants and products apart; machine-learned potential, ±0.6 kcal/mol)

Reactions of COCC(O)(O)CS

| product | reaction energy (kcal/mol) | kind |
|---|---|---|
| COCC(=O)CS.O | +12.6 | loss of water |
| CO/C=C(\O)CS.O | +19.1 | loss of water |
| CO/C=C(/O)CS.O | +21.6 | loss of water |
| COC.O=C(O)CS | +5.6 |  |
| COC(O)(CO)CS | +3.7 |  |
| COCC(=O)O.CS | +4.4 | loss of methanethiol |

Reactions of CC/N=C\OC(=O)F

| product | reaction energy (kcal/mol) | kind |
|---|---|---|
| O=C(O)F.[C-]#[N+]CC | +13.9 |  |

Reactions of [BH3-][O+]1CC1Oc1ccccc1

| product | reaction energy (kcal/mol) | kind |
|---|---|---|
| [BH3-]/[O+]=C/CC1C=CC=CC1=O | -8.4 |  |
| BOC(C)Oc1ccccc1 | -63.6 |  |

Reactions of NC(=O)C(O)=S

| product | reaction energy (kcal/mol) | kind |
|---|---|---|
| NC(=O)C(=O)S | -1.2 | [1,3] hydrogen shift |
| N=C(O)C(O)=S | +17.6 | [1,3] hydrogen shift |
| N=C=O.OC=S | +20.8 | loss of isocyanic acid |

Reactions of C/C=C/CC=O.CC(O)(P)OP

| product | reaction energy (kcal/mol) | kind |
|---|---|---|
| C/C=C/C[C@@H](O)PO[C@@](C)(O)P | -18.6 | addition |
| C/C=C/C[C@@H](O)O[C@@](C)(P)OP | -11.6 | addition |
| C/C=C/CCOPOC(C)(O)P | -32.2 | addition |

Reactions of CCOC(O)/C=N/C

| product | reaction energy (kcal/mol) | kind |
|---|---|---|
| C/N=C/C=O.CCO | +15.3 | loss of ethanol |